Isomers by computed energy, kcal/mol (electronic energies, gas phase; best shapes found; ±0.6 kcal/mol)

BC(CN)N(C)C  0.0
BC(N)CN(C)C  2.4
[BH3-]C(N)C=[N+](C)C  3.9

CP(C)CC(=O)P(C)C  0.0
CP(C)C(C=O)P(C)C  2.3
CP(C)/C=C(\O)P(C)C  6.5